Calculated reaction energies (electronic energies, gas phase; products apart; ±1.5 kJ/mol)

C[C@@:1]12C[C@@H](Cl)[C@:2]1([NH2:3])C2>>C[C@@H:1]1C[C@@H](Cl)[C:2](=[NH:3])C1
broken C1–C2, N3–H4; formed C1–H4
energy change -123 kJ/mol

C[C@@]12C[C@@H](Cl)[C@:1]1([NH2:2])[CH2:3]2>>CC1([CH3:3])CC(Cl)[C:1]1=[NH:2]
broken C1–C3, N2–H4; formed C3–H4
energy change -51 kJ/mol

C[C@]12C[C@H:1](Cl)[C@@:2]1([NH2:3])C2>>CC1(C[CH2:1]Cl)C[C:2]1=[NH:3]
broken C1–C2, N3–H4; formed C1–H4
energy change 28 kJ/mol

CNC(=[NH:1])[OH:2]>>CNC([NH2:1])=[O:2]
broken O2–H3; formed N1–H3
energy change -61 kJ/mol

C[NH:1]C(=N)[OH:2]>>C[NH2+:1]C(=N)[O-:2]
broken O2–H3; formed N1–H3
energy change 67 kJ/mol

C[NH:1]C(O)=[NH:2]>>C/[N:1]=C(\O)[NH2:2]
broken N1–H3; formed N2–H3
energy change 14 kJ/mol

C[NH:1][C:2](=N)[OH:3]>>C[N:1]=[C:2]=N.[OH2:3]
broken N1–H4, C2–O3; formed O3–H4
energy change 100 kJ/mol

CN[C:1](=[NH:2])[OH:3]>>CN[C:1]#[N:2].[OH2:3]
broken C1–O3, N2–H4; formed O3–H4
energy change 85 kJ/mol